Easiest reactions found, calculated (electronic energies, gas phase; reactants and products apart; closed-shell steps only; from a machine-learned potential)

reactant: CS(=O)CC(N)C#N
product: C=C(N)C#N.CSO
barrier: 35.0 ± 0.6 kcal/mol
reaction energy: +13.8 ± 0.6 kcal/mol

reactant: CS(=O)CC(N)C#N
product: C[S+](O)[CH-]C(N)C#N
barrier: 51.6 ± 0.6 kcal/mol
reaction energy: +28.4 ± 0.6 kcal/mol

reactant: CS(=O)CC(N)C#N
product: [CH2-][S+](O)CC(N)C#N
barrier: 51.8 ± 0.6 kcal/mol
reaction energy: +29.1 ± 0.6 kcal/mol

reactant: CS(=O)CC(N)C#N
product: N#CC=N.[CH2-][S+](C)O
barrier: 57.9 ± 0.6 kcal/mol
reaction energy: +50.3 ± 0.6 kcal/mol

reactant: CS(=O)CC(N)C#N
product: [CH2-][S+]1CC(N)C(=N)O1
barrier: 73.1 ± 0.6 kcal/mol
reaction energy: +18.0 ± 0.6 kcal/mol

---

reactant: CCC(N)(C#N)Cc1ccncc1
product: C/C=C(/N)C#N.C=C1C=CN=CC1
barrier: 71.7 ± 0.9 kcal/mol
reaction energy: +52.0 ± 0.9 kcal/mol

---

reactant: CCCC#CC[Si](C)(C)O
product: C=C.C=C=CC[Si](C)(C)O
barrier: 61.5 ± 0.7 kcal/mol
reaction energy: +31.0 ± 0.7 kcal/mol

reactant: CCCC#CC[Si](C)(C)O
product: C=C=CCCC.C=[Si](C)O
barrier: 68.1 ± 0.7 kcal/mol
reaction energy: +60.3 ± 0.7 kcal/mol

reactant: CCCC#CC[Si](C)(C)O
product: C.C=[Si](O)CC#CCCC
barrier: 92.0 ± 0.7 kcal/mol
reaction energy: +57.0 ± 0.7 kcal/mol

---

reactant: C[C@H]1CC(=O)[C@@]1(O)F
product: C[C@H]1C[C@@]1(O)C(=O)F
barrier: 40.2 ± 0.6 kcal/mol
reaction energy: -3.9 ± 0.6 kcal/mol

reactant: C[C@H]1CC(=O)[C@@]1(O)F
product: CC1CC(=O)C1=O.F
barrier: 45.0 ± 0.6 kcal/mol
reaction energy: +10.3 ± 0.6 kcal/mol

reactant: C[C@H]1CC(=O)[C@@]1(O)F
product: C=CC.O=C=C(O)F
barrier: 60.4 ± 0.6 kcal/mol
reaction energy: +52.5 ± 0.6 kcal/mol

reactant: C[C@H]1CC(=O)[C@@]1(O)F
product: CCCC(=O)C(=O)F
barrier: 74.9 ± 0.6 kcal/mol
reaction energy: -16.5 ± 0.6 kcal/mol

---

reactant: C=N[C@]1(C)CC[C@@H]1C
product: C=CCC/C(C)=N\C
barrier: 42.4 ± 0.6 kcal/mol
reaction energy: -2.4 ± 0.6 kcal/mol

---

reactant: CC1(C)CC(C)(O)O1
product: CC(=O)CC(C)(C)O
barrier: 38.9 ± 0.3 kcal/mol
reaction energy: -12.6 ± 0.3 kcal/mol

reactant: CC1(C)CC(C)(O)O1
product: C=C(C)C.CC(=O)O
barrier: 50.6 ± 0.3 kcal/mol
reaction energy: -4.9 ± 0.3 kcal/mol

reactant: CC1(C)CC(C)(O)O1
product: C=C(C)O.CC(C)=O
barrier: 54.6 ± 0.4 kcal/mol
reaction energy: +10.5 ± 0.3 kcal/mol

reactant: CC1(C)CC(C)(O)O1
product: C.CC1(C)CC(=O)O1
barrier: 83.3 ± 0.3 kcal/mol
reaction energy: -3.3 ± 0.3 kcal/mol

---

reactant: CC1=C=C(N)S1.CN(O)C(Cl)Br
product: C/N=C(/Cl)Br.CC#CC(N)=S.O
barrier: 61.5 ± 0.8 kcal/mol
reaction energy: -73.3 ± 0.9 kcal/mol

---

reactant: CN1OC(=S)P1#[N+][O-]
product: CN=P#[N+][O-].O=C=S
barrier: 20.0 ± 2.1 kcal/mol
reaction energy: -47.4 ± 2.1 kcal/mol

reactant: CN1OC(=S)P1#[N+][O-]
product: CN1OC(=S)ON=P1
barrier: 40.8 ± 2.1 kcal/mol
reaction energy: -20.1 ± 2.1 kcal/mol